Calculated reactions, lowest barriers found (electronic energies, gas phase; reactants and products apart; ±2 kJ/mol)

reaction, barrier, reaction energy (kJ/mol)
NCC#CNN.NPC(N)=O >> NCC(=C=NN)C(N)(O)PN  110  -60
NCC#CNN.NPC(N)=O >> NC=O.NCC#CNNPN  281  -21
C=C=C(C)/N=C(/N)O >> C=C/C(C)=N\C(N)=O  58  -115
C=C=C(C)/N=C(/N)O >> Cc1nc(N)oc1C  151  -149
C=C=C(C)/N=C(/N)O >> C=C1C(C)=NC1(N)O  160  +16
C=C=C(C)/N=C(/N)O >> CC1=C(C)N1C(N)=O  167  +75
C=C=C(C)/N=C(/N)O >> C=C=C(C)N=C=O.N  185  +37
C=C=C(C)/N=C(/N)O >> C=C=C(C)NC(=N)O  192  +18
C=C=C(C)/N=C(/N)O >> C.C=C=C=NC(N)=O  279  +83